Calculated reactions (electronic energies, gas phase; relative to separate molecules; closed-shell steps only)

product, barrier (kcal/mol)

Start: CS/N=C(/C)N.CSNN1C=CP1
CSNN1CC(N(SC)C(C)=N)P1	43.6 ± 1.0

* * *

Start: C=C(Cl)C(=O)Cl.N=C1CC=C1Cl
ClC1=CCC12NCC(Cl)=C(Cl)O2	20.1 ± 0.8
N=C1C[C@@H]2OC(Cl)=C(Cl)C[C@]12Cl	25.5 ± 0.9
N=C1C=C[C@@]1(Cl)C[C@H](Cl)C(=O)Cl	31.3 ± 0.8
O=C(Cl)[C@@]1(Cl)CNC2=C(Cl)[C@H]1C2	33.9 ± 0.8
C=C(Cl)[C@@](O)(Cl)[C@@]1(Cl)C=CC1=N	43.5 ± 0.8

* * *

Start: CC1CCOP1C[SiH3]
C=[SiH2].CC1CCOP1	63.3 ± 0.6
C=CC(C)P(O)C[SiH3]	77.0 ± 0.6
C[C@@H]1[C@@H]2COP1C[SiH2]2.[H][H]	81.1 ± 0.6
CCCCO/P=C\[SiH3]	81.8 ± 0.6
CCCCO/P=C/[SiH3]	82.6 ± 0.6
C=POCCC(C)[SiH3]	84.4 ± 0.6
CC1=POCC1.C[SiH3]	90.1 ± 0.6

* * *

Start: CC1=C(SO)OC(C)CC1
C=C(C)C(=O)SO.C=CC	46.8 ± 0.7
C=C1CCC(C)OC1=S.O	59.0 ± 0.7
C[C@@H]1CC[C@]1(C)C(=O)SO	60.0 ± 2.1
C/C=C/CC(C)C(=O)SO	62.3 ± 0.7